Ring closure (ring of 4), calculated reaction energy and barrier (gas phase, no zero-point energy; closed-shell steps only)

(reaction energy, barrier; kJ/mol)
O=C=C(F)C(=O)Br>>O=C1OC(Br)=C1F  +84 ± 2  93 ± 2
C=C(C)/C(C)=N\C(F)=S>>C=C(C)C1(C)N=C(F)S1  +10 ± 3  112 ± 3
C=C=C(S)C(=C)C>>C=C1CC(C)=C1S  -34 ± 2  138 ± 2
C=C=C(C=C)C=O>>C=CC1=COC1=C  +61 ± 1  176 ± 1
C=C(N)C(=C)CNC>>CNCC1=C(N)CC1  +22 ± 2  179 ± 2
C=C/C(=C/CNN)C(C)O>>C[C@H](O)C1=CC[C@H]1CNN  +32 ± 3  185 ± 3
C=C(C)C(=N)CCCl>>CC1=C(CCCl)NC1  +82 ± 2  214 ± 2
C=CC(=N)CN>>NCC1=CCN1  +83 ± 2  231 ± 2
C=CC1=C(C)CC(F)NC1>>C[C@]12CC=C1CN[C@@H](F)C2  +71 ± 3  233 ± 3
C=N/N=C1/CCN1C>>CN1CCC12CN=N2  +77 ± 2  235 ± 2
C=C1N=C(SC)BOC1Cl>>CS[C@]12BO[C@@H](Cl)C(=N1)C2  +210 ± 3  237 ± 3
C=C1OCC(S)C1=C>>SC1COC2=C1CC2  +101 ± 2  244 ± 2